Ring closure (ring of 6): 4 computed examples (gas phase, no zero-point energy; ±0.7 kcal/mol)

(barrier; kcal/mol)
C=C(Br)/C(Br)=C(/C)C(C)=O | CC1=C(C)C(Br)=C(Br)CO1 | 21.3
C=CSCN=C=C(C)O | C/C(O)=C1/CC=[S+]C[N-]1 | 21.6
C=C(N)C(=C=C=C=O)CCCl | NC1=C(CCCl)C#CC(=O)C1 | 35.9
CC#C/C(C#N)=C(/C)C=N | CC1=C=C(C#N)C(C)=CN1 | 50.2